Loss of hydrogen cyanide, calculated (gas phase, no zero-point energy; products apart; closed-shell steps only; machine-learned potential)

barrier, reaction energy in kcal/mol
- CCCCSC=N → C#N.CCCCS: 65.0 ± 0.5, +11.2 ± 0.5
- C=C[C@@]1(N=C)O[C@@H]1C=O → C#N.C/C=C1/OC1C=O: 54.4 ± 0.6, +12.1 ± 0.6
- C=C(C=N)C(=O)CN(C)C → C#N.C=CC(=O)CN(C)C: 100.3 ± 0.7, +9.5 ± 0.7
- COC(=C=O)C(N)C#N → C#N.COC1=C(N)C1=O: 68.2 ± 0.6, +23.6 ± 0.6
- C=NSC#CC → C#N.CC=C=S: 30.3 ± 0.4, -11.3 ± 0.4
- C=NOC#CC#CCS → C#N.O=C=CC#CCS: 7.6 ± 0.6, -57.1 ± 0.6
- C=NNC(O)CC → C#N.CCC(N)O: 63.0 ± 0.5, -11.6 ± 0.5
- C=NCC(=C=O)C(C)NO → C#N.C=C(C=O)C(C)NO: 50.6 ± 0.7, +2.6 ± 0.7
- CC1=C2N=CC2(C)O1 → C#N.CC#CC(C)=O: 56.1 ± 2.2, -46.3 ± 0.6